Computed reactant, transition state and product (gas phase, no zero-point energy; ±1.3 kcal/mol)

C[C@@]12CC=C[C@@H]1SO2 → CC1(OS)C=CC=C1

Start (Å)
C 1.10 -0.15 1.56
C 0.51 0.14 0.20
C 0.24 -1.08 -0.67
C -1.05 -0.72 -1.38
C -1.59 0.40 -0.91
C -0.77 1.01 0.17
S 0.30 2.40 -0.33
O 1.37 1.08 -0.53
H 1.27 0.79 2.10
H 0.42 -0.78 2.14
H 2.05 -0.66 1.45
H 0.13 -1.99 -0.08
H 1.07 -1.23 -1.36
H -1.47 -1.33 -2.16
H -2.51 0.85 -1.27
H -1.28 1.18 1.12

Saddle point (Å), 39 kcal/mol above the start
C 0.79 -0.49 1.56
C 0.55 0.26 0.27
C 0.30 -0.68 -0.95
C -1.11 -0.85 -0.99
C -1.73 0.25 -0.36
C -0.77 1.01 0.25
S 1.32 1.95 -1.38
O 1.65 1.08 0.02
H 0.86 0.22 2.39
H -0.02 -1.19 1.76
H 1.72 -1.04 1.49
H 0.95 -1.54 -1.08
H 0.59 0.15 -1.75
H -1.63 -1.66 -1.49
H -2.78 0.48 -0.40
H -0.90 1.96 0.73

Product (Å), 7 kcal/mol from the start
C 0.88 -0.40 1.62
C 0.40 0.15 0.28
C 0.11 -0.95 -0.71
C -1.20 -0.95 -1.00
C -1.86 0.17 -0.29
C -0.94 0.84 0.41
S 1.21 1.90 -1.51
O 1.48 1.03 -0.13
H 1.05 0.42 2.31
H 0.13 -1.08 2.03
H 1.82 -0.94 1.48
H 0.86 -1.65 -1.05
H 1.55 0.96 -2.42
H -1.71 -1.66 -1.64
H -2.91 0.39 -0.35
H -1.09 1.71 1.03

Changing bonds at start, saddle and product (Å; atoms numbered as listed): C3-H13 1.09, 1.19, 2.94; C6-S7 1.82, 2.81, 3.07; S7-H13 3.84, 1.98, 1.34